Loss of hydrogen fluoride: 10 computed examples (electronic energies, gas phase; closed-shell steps only; from a machine-learned potential, ±3 kJ/mol)

barrier in kJ/mol
CCN(OC)C(CO)CF | C=C(CO)N(CC)OC.F | 263
C=C(F)C(O)SC | C=C=C(O)SC.F | 341
OC(F)[SiH2]NP | F.O=C[SiH2]NP | 190
CC/C(O)=C(\Cl)C(N)F | CCC(=O)/C(Cl)=C\N.F | 81
CC(F)N1CC1(C)C | C=CN1CC1(C)C.F | 178
C/C=C(\Br)OC(F)CC | C/C=C(\Br)O/C=C/C.F | 241
C=CC(=C=O)C(C)(F)C=C | C=CC(=C)C(=C=O)C=C.F | 212
C[BH2-][S+](C)C(=O)CC(F)F | C[BH2-][S+](C)C(=O)/C=C/F.F | 269
O=C1CC(F)[SiH2]CO1 | F.O=C1CC=[SiH]CO1 | 300
CC/C=C(/C)F | CC1=CC1C.F | 407